Easiest reactions found, calculated (gas phase, no zero-point energy; reactants and products apart; closed-shell steps only; machine-learned potential)

From C[C@H]1PCO[Si@H]1F

| product | barrier (eV) | reaction energy (eV) | kind |
|---|---|---|---|
| C=P[C@H](C)[Si@@H](O)F | 2.81 ± 0.02 | 0.19 ± 0.02 |  |
| C/C=P\CO[SiH2]F | 3.13 ± 0.02 | 1.32 ± 0.02 |  |
| C.F[SiH]1C=PCO1 | 3.72 ± 0.09 | 0.63 ± 0.02 | loss of methane |


From C=C1C(=O)[C@H]1[C@@H](C)N

| product | barrier (eV) | reaction energy (eV) | kind |
|---|---|---|---|
| C=C1C=C1O.CC=N | 1.69 ± 0.02 | 1.42 ± 0.02 |  |
| CC1=CC1=O.CC=N | 1.70 ± 0.03 | 0.39 ± 0.02 |  |
| C=CN.CC1=CC1=O | 2.06 ± 0.02 | 0.52 ± 0.02 |  |
| C=CC(=C=O)C(C)N | 2.88 ± 0.02 | -1.33 ± 0.02 |  |


From CCC[C@H](O)[C@H](S)CCO

| product | barrier (eV) | reaction energy (eV) | kind |
|---|---|---|---|
| CCC/C=C(\S)CCO.O | 3.03 ± 0.03 | 0.56 ± 0.03 | loss of water |
| CC/C=C/C(S)CCO.O | 3.14 ± 0.03 | 0.58 ± 0.03 | loss of water |
| CCCC=O.OCCCS | 3.96 ± 0.03 | 0.64 ± 0.03 |  |
| CCC.O=CC(S)CCO | 3.97 ± 0.03 | 0.54 ± 0.03 |  |
| C=O.CCC[C@H](O)[C@@H](C)S | 4.09 ± 0.03 | 0.77 ± 0.03 | loss of formaldehyde |


From C=C(F)C(N)(CCN)C(F)F

| product | barrier (eV) | reaction energy (eV) | kind |
|---|---|---|---|
| NC1(C(F)F)CC[NH2+]C[C-]1F | 2.60 ± 0.03 | 2.15 ± 0.03 | ring closure (ring of 6) |
| C=C(F)[C-]([NH3+])C(F)F.C=CN | 3.18 ± 0.04 | 2.71 ± 0.03 |  |
| C#CC(N)(CCN)C(F)F.F | 3.38 ± 0.03 | 1.18 ± 0.03 | loss of hydrogen fluoride |
| C=C(F)C(=N)CCN.FCF | 4.30 ± 0.09 | 0.79 ± 0.03 |  |


From CC(C)C(O)=S.NC#CON

| product | barrier (eV) | reaction energy (eV) | kind |
|---|---|---|---|
| CC(C)=C(O)S/C(=C/N)ON | 1.49 ± 0.03 | -1.91 ± 0.03 | addition |


From NC(=O)SC(=O)OCSNO

| product | barrier (eV) | reaction energy (eV) | kind |
|---|---|---|---|
| NC(=O)S.O=C1OCSN1O | 1.30 ± 0.03 | 0.41 ± 0.03 |  |
| N=C=O.O=C=S.OCSNO | 1.73 ± 0.03 | 0.42 ± 0.03 |  |
| N=C=O.O=C(S)OCSNO | 2.15 ± 0.03 | 0.63 ± 0.03 | loss of isocyanic acid |
| N=C(O)SC(=O)OCSNO | 2.40 ± 0.03 | 0.54 ± 0.03 | [1,3] hydrogen shift |
| N=O.NC(=O)SC(=O)OCS | 2.69 ± 0.04 | 1.12 ± 0.09 |  |


From C=C1COC(S)=C(C)C1C

| product | barrier (eV) | reaction energy (eV) | kind |
|---|---|---|---|
| C=C1C[OH+]C([S-])=C(C)C1C | 1.72 ± 0.03 | 1.55 ± 0.03 | [1,3] hydrogen shift |
| C=C1COC(=S)[C@H](C)[C@@H]1C | 2.23 ± 0.03 | -0.34 ± 0.03 |  |
| CC1=C(S)OC[C@H]2C[C@@]12C | 2.85 ± 0.09 | 0.21 ± 0.03 |  |
| C=C(C=O)C(C)/C(C)=C/S | 4.27 ± 0.03 | 0.04 ± 0.03 |  |


From C[C@H]1O[C@H]2C[C@H](Cl)[C@@H]1N(C)O2

| product | barrier (eV) | reaction energy (eV) | kind |
|---|---|---|---|
| C=N[C@H]1[C@@H](Cl)C[C@@H](O)O[C@@H]1C | 2.42 ± 0.03 | -1.33 ± 0.03 |  |
| C[C@H]1O[C]C[C@H](Cl)[C@@H]1N(C)O | 3.70 ± 0.03 | 2.52 ± 0.03 |  |